Loss of hydrogen chloride: 4 computed examples (gas phase, electronic energies; products apart; closed-shell steps only; ±0.7 kcal/mol)

reaction energy, barrier in kcal/mol
CCC(Cl)COC → C/C=C\COC.Cl: +20.3, 57.0
NC(=O)CCC(Cl)CC(=O)O → Cl.NC(=O)CC/C=C\C(=O)O: +20.3, 56.4
C[Si](C)(C)CC[C@H](Cl)[C@H]1CO1 → C[Si](C)(C)CC/C=C1/CO1.Cl: +27.4, 68.9
CC(C)CCC(Cl)C(C)C → CC(C)=CCCC(C)C.Cl: +18.6, 53.6